Calculated reactions and barriers (gas phase, electronic energies; products apart)

reactant: C=C(C(=S)C=O)[C:1]1([OH:2])C[NH:3]1
product: C=C(C(=S)C=O)[C:1](C[NH2:3])=[O:2]
bonds: broken C1–N3, O2–H4; formed N3–H4
reaction energy: -79 ± 3 kJ/mol
barrier: 173 ± 3 kJ/mol

reactant: C=C(C(=S)C=O)[C:1]1(O)N[CH2:2]1
product: C=C(C(=S)C=O)[C-:1](O)[NH+]=[CH2:2]
bonds: broken C1–C2
reaction energy: +75 ± 3 kJ/mol
barrier: 188 ± 9 kJ/mol

reactant: O=[CH:3]C(C(C1(O)CN1)=[CH2:1])=[S:2]
product: O=[C:3]1/C(=C(/C2(O)CN2)[CH3:1])[S:2]1
bonds: broken C3–H4; formed C1–H4, S2–C3
reaction energy: +14 ± 3 kJ/mol
barrier: 202 ± 3 kJ/mol

reactant: C=[C:1](C(C=O)=[S:2])[C:3]1(O)C[NH:4]1
product: C=[C:1]=C(C=O)[SH:2].O[C:3]1=[N:4]C1
bonds: broken C1–C3, N4–H5; formed S2–H5
reaction energy: +169 ± 3 kJ/mol
barrier: 225 ± 3 kJ/mol

reactant: C=C(C(=S)C=O)[C:1]1(O)[CH2:2][NH:3]1
product: C=C(C(=S)C=O)/[C:1](O)=[N:3]/[CH3:2]
bonds: broken C1–C2, N3–H4; formed C2–H4
reaction energy: -74 ± 3 kJ/mol
barrier: 274 ± 3 kJ/mol

---

reactant: C=NC(C)(C)[B:1](CC)S[CH2:2][F:3]
product: C=NC(C)(C)[B-:1](CC)([S+]=[CH2:2])[F:3]
bonds: broken C2–F3; formed B1–F3
reaction energy: -31 ± 3 kJ/mol
barrier: 125 ± 3 kJ/mol

reactant: C=NC(C)(C)[B:1](CC)[S:2][CH2:3]F
product: C=NC(C)(C)[BH:1]CC.F[CH:3]=[S:2]
bonds: broken B1–S2, C3–H4; formed B1–H4
reaction energy: +200 ± 3 kJ/mol
barrier: 209 ± 3 kJ/mol

reactant: C=N[C:1](C)(C)[B:2](SCF)[CH2:3][CH3:4]
product: C=N[C:1](C)(C)[CH2:3][B:2](SCF)[CH3:4]
bonds: broken C1–B2, C3–C4; formed C1–C3, B2–C4
reaction energy: -24 ± 3 kJ/mol
barrier: 266 ± 3 kJ/mol